Lowest calculated barriers found (gas phase, no zero-point energy; relative to separate molecules; products apart, ions in contact; closed-shell steps only; from a machine-learned potential)

CC(N)(O)N=O.N=C(CN)ON
→ C[C@](O)(N=O)N[C@](N)(CN)ON: Ea = 183 ± 4 kJ/mol, energy change -42 ± 4 kJ/mol  (addition)

---

C=C(O)CP.N=[N+]1C=NC([O-])=NP1
→ O=C(CP)CNN1C=NC(=O)NP1: Ea = 29 ± 4 kJ/mol, energy change -305 ± 4 kJ/mol  (addition)
→ C=C([O-])CP.N=[N+]1C=NC(=O)NP1: Ea = 33 ± 9 kJ/mol, energy change -69 ± 9 kJ/mol  (hydrogen transfer between molecules)
→ C=C(O)CP[N+]1=[PH]2OC1N=CN2[NH-]: Ea = 265 ± 4 kJ/mol, energy change -13 ± 4 kJ/mol

---

C=CC1(N)C=CC1
→ C=C/C=C(/N)C=C: Ea = 108 ± 2 kJ/mol, energy change -76 ± 2 kJ/mol  (ring opening)
→ C=C/C=C(\N)C=C: Ea = 146 ± 2 kJ/mol, energy change -81 ± 2 kJ/mol  (ring opening)
→ C[C@H]1[C@H]2C=C[C@@]12N: Ea = 270 ± 2 kJ/mol, energy change 70 ± 2 kJ/mol
→ N[C@]12C=C[C@H]1CC2: Ea = 301 ± 2 kJ/mol, energy change 12 ± 2 kJ/mol
→ C=[C-]C1([NH3+])C=CC1: Ea = 304 ± 2 kJ/mol, energy change 298 ± 2 kJ/mol  ([1,3] hydrogen shift)
→ C[C@H]1N[C@@]12C=CC2: Ea = 324 ± 2 kJ/mol, energy change 42 ± 2 kJ/mol

---

C[C@H]1CCC(=O)[C@@H]1Cl
→ CC1=CC(=O)CC1.Cl: Ea = 242 ± 2 kJ/mol, energy change 34 ± 2 kJ/mol  (loss of hydrogen chloride)
→ C[C@@H]1C(=O)CC[C@H]1Cl: Ea = 295 ± 2 kJ/mol, energy change -13 ± 2 kJ/mol
→ C=CCC/C(O)=C\Cl: Ea = 296 ± 2 kJ/mol, energy change 129 ± 2 kJ/mol
→ C[C@H]1CC=C(O)[C@@H]1Cl: Ea = 318 ± 2 kJ/mol, energy change 33 ± 2 kJ/mol  ([1,3] hydrogen shift)
→ CC1CCC(O)=C1Cl: Ea = 338 ± 2 kJ/mol, energy change 29 ± 2 kJ/mol  ([1,3] hydrogen shift)
→ CCC(C)C(Cl)=C=O: Ea = 365 ± 2 kJ/mol, energy change 112 ± 2 kJ/mol
→ C/C=C/C/C(O)=C\Cl: Ea = 367 ± 9 kJ/mol, energy change 122 ± 2 kJ/mol
→ O[C@]12CC[C@H](C1)[C@H]2Cl: Ea = 384 ± 2 kJ/mol, energy change 79 ± 2 kJ/mol
→ C=C(C)C(Cl)C(=C)O: Ea = 398 ± 9 kJ/mol, energy change 110 ± 2 kJ/mol

---

C=N/C(Cl)=N\C#CC1=CC1
→ ClC1=NCC(C2=CC2)=C=N1: Ea = 70 ± 3 kJ/mol, energy change -8 ± 3 kJ/mol  (ring closure (ring of 6))
→ C=N[C@]1(Cl)N=C=C=C2C[C@@H]21: Ea = 308 ± 3 kJ/mol, energy change 139 ± 3 kJ/mol  (ring closure (ring of 6))
→ C=N/C(Cl)=N\C=C=C1C=C1: Ea = 338 ± 3 kJ/mol, energy change 17 ± 3 kJ/mol  ([1,5] hydrogen shift)

---

CSC(C)CNO
→ CSC(C)C=N.O: Ea = 254 ± 2 kJ/mol, energy change -105 ± 2 kJ/mol  (loss of water)
→ O.[CH2-][S+]1NCC1C: Ea = 258 ± 9 kJ/mol, energy change 96 ± 2 kJ/mol  (loss of water)
→ C=CCNO.CS: Ea = 311 ± 2 kJ/mol, energy change 105 ± 2 kJ/mol  (loss of methanethiol)
→ CC1CN1O.CS: Ea = 336 ± 9 kJ/mol, energy change 128 ± 2 kJ/mol  (loss of methanethiol)

---

CC(C)[C@H](C)[C@@](C)(N)O
→ CC(=O)C(C)C(C)C.N: Ea = 168 ± 3 kJ/mol, energy change 16 ± 3 kJ/mol  (loss of ammonia)
→ CC(=N)C(C)C(C)C.O: Ea = 212 ± 3 kJ/mol, energy change 37 ± 3 kJ/mol  (loss of water)
→ C[C-](C(C)C)C(C)([NH3+])O: Ea = 307 ± 3 kJ/mol, energy change 299 ± 3 kJ/mol  ([1,3] hydrogen shift)
→ C=C(O)C(C)C(C)C.N: Ea = 324 ± 3 kJ/mol, energy change 63 ± 3 kJ/mol  (loss of ammonia)
→ CC(N)=O.CCC(C)C: Ea = 325 ± 3 kJ/mol, energy change -20 ± 3 kJ/mol
→ CC(=N)O.CCC(C)C: Ea = 410 ± 3 kJ/mol, energy change 24 ± 3 kJ/mol

---

CCC(=N)C(C)N(C)C
→ C/C=C(/N)CC.C=NC: Ea = 261 ± 3 kJ/mol, energy change 81 ± 3 kJ/mol
→ CC/C(N)=C(/C)N(C)C: Ea = 290 ± 3 kJ/mol, energy change 17 ± 3 kJ/mol  ([1,3] hydrogen shift)
→ C=CN(C)C.CCC=N: Ea = 374 ± 9 kJ/mol, energy change 98 ± 3 kJ/mol
→ CC(N(C)C)C1(N)CC1: Ea = 399 ± 9 kJ/mol, energy change 63 ± 3 kJ/mol
→ CC.CC(C#N)N(C)C: Ea = 419 ± 3 kJ/mol, energy change 24 ± 3 kJ/mol  (loss of ethane)

---

B[Si]1(S)N=C1O
→ [BH2-]=NC(O)=[Si]=[SH+]: Ea = 26 ± 2 kJ/mol, energy change -99 ± 2 kJ/mol
→ B[Si](=S)C(=N)O: Ea = 155 ± 2 kJ/mol, energy change -40 ± 2 kJ/mol
→ B[Si]1(S)NC1=O: Ea = 186 ± 2 kJ/mol, energy change -42 ± 2 kJ/mol  ([1,3] hydrogen shift)

---

CN[C@](C)(O)C[C@@H]1O[C@H]1C
→ CC(=O)C[C@@H]1O[C@H]1C.CN: Ea = 168 ± 3 kJ/mol, energy change 49 ± 3 kJ/mol  (loss of methylamine)
→ C=C(C[C@@H]1O[C@H]1C)NC.O: Ea = 221 ± 3 kJ/mol, energy change 63 ± 3 kJ/mol  (loss of water)
→ C=C[C@@H](O)C[C@@](C)(O)NC: Ea = 266 ± 3 kJ/mol, energy change -27 ± 3 kJ/mol
→ CN[C@](C)(O)C[C@H](C)C=O: Ea = 283 ± 9 kJ/mol, energy change -66 ± 3 kJ/mol
→ CN[C@](C)(O)/C=C\[C@H](C)O: Ea = 285 ± 3 kJ/mol, energy change -22 ± 3 kJ/mol
→ CNC(C)=O.C[C@@H]1O[C@H]1C: Ea = 304 ± 3 kJ/mol, energy change -15 ± 3 kJ/mol
→ C.CNC(=O)C[C@@H]1O[C@H]1C: Ea = 318 ± 3 kJ/mol, energy change -30 ± 3 kJ/mol  (loss of methane)

---

C=C(C/N=C(/C)OC)OC
→ C=C(CNC(=C)OC)OC: Ea = 286 ± 3 kJ/mol, energy change 28 ± 3 kJ/mol  ([1,3] hydrogen shift)
→ C=C=NCC(=C)OC.CO: Ea = 323 ± 3 kJ/mol, energy change 144 ± 3 kJ/mol  (loss of methanol)
→ C=C(C/N=C/C)OC.C=O: Ea = 367 ± 3 kJ/mol, energy change 84 ± 3 kJ/mol  (loss of formaldehyde)
→ C#COC.C=NC(C)OC: Ea = 392 ± 3 kJ/mol, energy change 248 ± 3 kJ/mol

---

CC(C)C=C=C=N
→ C#CC=N.C=CC: Ea = 235 ± 2 kJ/mol, energy change 94 ± 2 kJ/mol  (loss of propene)
→ CC(C)=CC#CN: Ea = 291 ± 2 kJ/mol, energy change -25 ± 2 kJ/mol  ([1,5] hydrogen shift)
→ CC(C)/C=C/C#N: Ea = 292 ± 2 kJ/mol, energy change -164 ± 2 kJ/mol